Lowest calculated barriers found (electronic energies, gas phase; relative to the pair in contact; products in contact; closed-shell steps only; ±0.6 kcal/mol)

Start: C=C=CCOC.[BH4-]

| product | reaction energy (kcal/mol) | barrier (kcal/mol) |
|---|---|---|
| B.[CH2-]/C=C/COC | 13 | 21 |
| B.CO.[CH2-]C#CC | 21 | 45 |

---

Start: C=C=Cc1ccncc1.[OH-]

| product | reaction energy (kcal/mol) | barrier (kcal/mol) |
|---|---|---|
| C=C(O)C=C1C=C[N-]C=C1 | -39 | 5 |
| C=C=CC1=C=C[N-]C=C1.O | 5 | 7 |
| C=C=Cc1c[c-]ncc1.O | 12 | 13 |

---

Start: C=C=C.O=N[O-]

| product | reaction energy (kcal/mol) | barrier (kcal/mol) |
|---|---|---|
| C=C([CH2-])ON=O | 14 | 23 |

---

Start: C=C=CC(=O)OC.C[S-]

| product | reaction energy (kcal/mol) | barrier (kcal/mol) |
|---|---|---|
| C=C(/C=C(\[O-])OC)SC | -25 | 7 |
| COC(=O)/C=[C-]/CSC | 8 | 21 |

---

Start: C#CCC=C=C.O=N[O-]

| product | reaction energy (kcal/mol) | barrier (kcal/mol) |
|---|---|---|
| C#CC/C=C(\[CH2-])ON=O | 11 | 23 |
| [CH-]=C(CC=C=C)ON=O | 24 | 26 |
| C#CC/C=C(/[CH2-])ON=O | 14 | 26 |
| C=C=CC/[C-]=C\ON=O | 27 | 27 |
| C#CCC([C-]=C)ON=O | 28 | 29 |
| C#CC/C=[C-]/CON=O | 28 | 33 |

---

Start: C=C=Cc1ccco1.[CH2-]C#N

| product | reaction energy (kcal/mol) | barrier (kcal/mol) |
|---|---|---|
| C=C=[C-]c1ccco1.CC#N | -3 | 7 |
| C=C([CH-]c1ccco1)CC#N | -33 | 11 |
| C=[C-]/C=C1\OC=CC1CC#N | 11 | 24 |
| C=C=CC1=CC(CC#N)[CH-]O1 | 23 | 30 |

---

Start: C=C=CCC#N.[Cl-]

| product | reaction energy (kcal/mol) | barrier (kcal/mol) |
|---|---|---|
| C#CCCl.[CH2-]C#N | 57 | 65 |

---

Start: C=C=CCC=C.C=[O+]C

| product | reaction energy (kcal/mol) | barrier (kcal/mol) |
|---|---|---|
| C=C(C/C=C\[CH2+])COC | -26 | 1 |
| C=CCC(C=C)C[O+]=C | -25 | 2 |

---

Start: C=C=CC(C)C.[CH2-]C#N

| product | reaction energy (kcal/mol) | barrier (kcal/mol) |
|---|---|---|
| CC#N.[CH2-]C#CC(C)C | 2 | 10 |
| [CH2-]/C(=C/C(C)C)CC#N | -19 | 15 |
| [CH2-]/C(=C\C(C)C)CC#N | -24 | 15 |
| C=[C-]C=C(C)C.CC#N | 7 | 18 |
| C=[C-]C(CC#N)C(C)C | -8 | 19 |
| C=C=CC([CH2-])C.CC#N | 29 | 30 |

---

Start: C=C=CC(=C)C.[CH2-]C#N

| product | reaction energy (kcal/mol) | barrier (kcal/mol) |
|---|---|---|
| CC#N.[CH-]=C=CC(=C)C | -10 | 6 |
| C=C=[C-]C(=C)C.CC#N | -5 | 7 |
| C=[C-]/C=C(\C)CCC#N | -10 | 8 |
| C=C(C)/C=[C-]/CCC#N | -16 | 12 |
| C=[C-]C(CC#N)C(=C)C | -6 | 15 |
| C=C=CC([CH2-])(C)CC#N | 8 | 20 |
| CC#N.[CH-]=C(C)C=C=C | 18 | 21 |

---

Start: C#CC=C=C.C[S-]

| product | reaction energy (kcal/mol) | barrier (kcal/mol) |
|---|---|---|
| [CH-]=C=CC(=C)SC | -18 | 6 |
| C#C[C-]=C=C.CS | 9 | 9 |
| [CH-]=C(C=C=C)SC | 9 | 13 |

---

Start: C=C=CB(O)O.[Br-]

| product | reaction energy (kcal/mol) | barrier (kcal/mol) |
|---|---|---|
| C=C(Br)C=[B-](O)O | 27 | 27 |